Calculated relative energies of isomers, kJ/mol (gas phase, no zero-point energy; best shapes found)

isomer,energy
CC1CCOC1(C)C,0
C[C@@H]1CCOC[C@H]1C,4 ± 1
CC[C@@H](C)[C@H](C)C=O,12 ± 1
CC(C)C(C)CC=O,15 ± 1
C=C(C)C(C)CCO,58 ± 1

isomer,energy
C[C@@H]1C(=O)CS[C@H]1[C@@H](C)[SiH3],0
C/C=C/C(C)=C(/CS)O[SiH3],9 ± 3
C/C=C\C(C)=C(\CS)O[SiH3],25 ± 3
C/C(=C\C(C)[SiH3])C(=O)CS,62 ± 3
C/C(=C\[C@@H](C)[SiH3])[C@@]1(O)CS1,112 ± 3
CC(=C\C(C)[SiH3])/C(O)=C\S,116 ± 3
C[C@@H]1[SiH2][C@H]1[C@@H](C)C(=O)CS,121 ± 3
C=C1[C@@H]([C@@H](C)[SiH3])[C@]1(O)CS,206 ± 3

isomer,energy
O=C1OCCN1C(F)(F)F,0
C/C=N\C(=O)OC(F)(F)F,49 ± 3
FC(F)(F)OC1=NCCO1,82 ± 3
O=CC/N=C\OC(F)(F)F,125 ± 3
O=C(OC(F)(F)F)N1CC1,127 ± 3

isomer,energy
C=CCCC(=O)/C=N/C(=C)C,0
C=C(C)N=C=C1CCCCO1,57 ± 3
C=C(C)N=C=C=CCCCO,138 ± 3

isomer,energy
CC(/C=C(\C)Cl)=N/O,0
CO/N=C(C)\C=C\Cl,42 ± 2
C/C(=C/C(C)Cl)N=O,58 ± 2
C/C=C/C(C)=N\OCl,172 ± 2

isomer,energy
CC1([SiH3])CC(=O)S1,0
C/C(S)=C\C(=O)[SiH3],74 ± 2
CC([SiH3])(S)C=C=O,79 ± 2
C[C@@]1(S)[SiH2][C@H]1C=O,103 ± 2
CC([SiH3])([S-])CC#[O+],225 ± 9